Calculated reactions (gas phase, no zero-point energy; ±0.03 eV)

C=CC(N)O/C=C/C(F)F
→ N/C=C/CC(C=O)C(F)F: barrier 1.06 eV
→ C=CC=N.O=CCC(F)F: barrier 1.44 eV
→ C/C=C/N.O=C=CC(F)F: barrier 1.72 eV
→ C=CC=N.O/C=C/C(F)F: barrier 2.14 eV
→ C=C=CN.O=CCC(F)F: barrier 2.17 eV

---

O/N=C1/N=C=CCS1
→ C=CC#[N+]/C([S-])=N/O: barrier 0.87 eV
→ O=NC12N=C1CCS2: barrier 2.79 eV

---

CO[C@H](P)[C@@H](C)Cl
→ CC(Cl)C=P.CO: barrier 2.04 eV
→ C/C=C(\P)OC.Cl: barrier 2.38 eV
→ C=CC(P)OC.Cl: barrier 2.42 eV
→ CO[PH2]=CC(C)Cl: barrier 2.96 eV